Calculated barriers (gas phase, no zero-point energy; relative to the pair in contact; closed-shell steps only)

C=CCCOC(C)=O.CC#[O+]

| product | barrier (eV) | kind |
|---|---|---|
| C=CCC/[O+]=C(/C)OC(C)=O | 0.04 ± 0.02 | addition |

COC(=O)Cc1ccc(C)cc1.[CH2-]C#N

| product | barrier (eV) | kind |
|---|---|---|
| CC#N.CO/C([O-])=C/c1ccc(C)cc1 | 0.23 ± 0.05 | hydrogen transfer between molecules |
| CC#N.COC(=O)Cc1[c-]cc(C)cc1 | 1.02 ± 0.05 | hydrogen transfer between molecules |

C#CCCOC(C)=O.[Br-]

| product | barrier (eV) | kind |
|---|---|---|
| C#CCCBr.CC(=O)[O-] | 2.73 ± 0.03 | substitution at carbon |
| CC(=O)OCBr.[CH-]=C=C | 3.06 ± 0.03 | substitution at carbon |
| C#CBr.C=C.CC(=O)[O-] | 4.06 ± 0.03 | loss of ethylene |

COC(=O)Cc1ccco1.[Br-]

| product | barrier (eV) | kind |
|---|---|---|
| CBr.O=C([O-])Cc1ccco1 | 0.96 ± 0.04 | substitution at carbon |